Loss of propene, calculated (electronic energies, gas phase; products apart, ions in contact; closed-shell steps only; from a machine-learned potential)

(barrier, reaction energy; kcal/mol)
CCCC(C)(CC)NC | C=CC.CC[C-](C)[NH2+]C | 89 ± 1 | +84 ± 1
CC(C)C(C)(C)C(C)S | C=CC.CC(C)C(C)S | 107 ± 1 | +21 ± 1
C=NS/C(C)=N/SC(C)C | C=CC.C=NSC(C)N=S | 66 ± 1 | +48 ± 2
CC(C)N(C=O)C(=O)C(=O)Cl | C=CC.O=CNC(=O)C(=O)Cl | 68 ± 1 | +23 ± 1
C=CC[N+](=C)COC | C#[N+]COC.C=CC | 59 ± 1 | +36 ± 1
CC(C)CN1NCN(C)C1=O | C=CC.CN1CNN(C)C1=O | 89 ± 1 | +28 ± 1